Lowest calculated barriers found (gas phase, electronic energies; relative to separate molecules; products in contact; from a machine-learned potential)

Start: COCN(C)P.O=C1OCC1=S

| product | barrier (kcal/mol) | reaction energy (kcal/mol) |
|---|---|---|
| COCN(C)POCC(=S)C=O | 42 ± 1 | -28 ± 1 |
| CO/C=[N+](/C)P.OC1=C([S-])CO1 | 51 ± 2 | +45 ± 2 |